Computed reactions and their energies (gas phase, electronic energies; relative to the pair in contact; products in contact; ±0.7 kcal/mol)

reactant: CC(=O)[O-:2].CS[CH2:1]C(=O)F
product: CC(=O)[OH:2].CS/[CH:1]=C(/[O-])F
bonds: broken C1–H3; formed H3–O2
reaction energy: 6.9 kcal/mol

reactant: CC(=O)[O-:3].O=C(F)C[S:1][CH3:2]
product: CC(=O)[O:3][CH3:2].O=C(F)C[S-:1]
bonds: broken S1–C2; formed C2–O3
reaction energy: 11.8 kcal/mol

reactant: CC(=O)[O-:4].C[S:3][CH2:1][C:2](=O)F
product: CC(=O)[O:4][CH2:1][C:2]([O-])(F)[S:3]C
bonds: broken C1–S3; formed C1–O4, C2–S3
reaction energy: 14.0 kcal/mol

reactant: CC(=O)[O-:3].C[S:2][CH2:1]C(=O)F
product: CC(=O)[O:3][CH2:1]C(=O)F.C[S-:2]
bonds: broken C1–S2; formed C1–O3
reaction energy: 24.0 kcal/mol

* * *

reactant: C#C[CH2:1]C(=O)F.CC([O-])=[O:2]
product: C#C/[CH:1]=C(/[O-])F.CC(=O)[OH:2]
bonds: broken C1–H3; formed H3–O2
reaction energy: -6.8 kcal/mol

reactant: C#[C:1]CC(=O)F.CC(=O)[O-:2]
product: [CH-]=[C:1](CC(=O)F)[O:2]C(C)=O
bonds: formed C1–O2
reaction energy: 21.2 kcal/mol

reactant: CC(=O)[O-:2].O=C(F)CC#[CH:1]
product: CC(=O)[O:2]/[CH:1]=[C-]/CC(=O)F
bonds: formed C1–O2
reaction energy: 19.2 kcal/mol

* * *

reactant: CC(=O)[O-:2].O=C(F)COC(=O)[CH3:1]
product: CC(=O)[OH:2].O=C(F)COC([O-])=[CH2:1]
bonds: broken C1–H3; formed H3–O2
reaction energy: 10.9 kcal/mol

* * *

reactant: CC(=O)[O-:2].CP(C)C[C:1](=O)F
product: CC(=O)[O:2][C:1]([O-])(F)CP(C)C
bonds: formed C1–O2
reaction energy: 8.5 kcal/mol

reactant: CC(=O)[O-:2].CP(C)[CH2:1]C(=O)F
product: CC(=O)[OH:2].CP(C)/[CH:1]=C(/[O-])F
bonds: broken C1–H3; formed H3–O2
reaction energy: 9.7 kcal/mol

reactant: CC(=O)[O-:3].C[P:2](C)[CH2:1]C(=O)F
product: CC(=O)[O:3][P:2](C)C.[O-]C(F)=[CH2:1]
bonds: broken C1–P2; formed P2–O3
reaction energy: 16.8 kcal/mol

reactant: CC(=O)[O-:4].C[P:2]([CH2:1]C(=O)F)[CH3:3]
product: CC(=O)[OH:4].C[P:2]=[CH2:3].[O-]C(F)=[CH2:1]
bonds: broken C1–P2, C3–H5; formed H5–O4
reaction energy: 30.3 kcal/mol

* * *

reactant: CC#C[CH2:1]C(=O)F.CC(=O)[O-:2]
product: CC#C/[CH:1]=C(\[O-])F.CC(=O)[OH:2]
bonds: broken C1–H3; formed H3–O2
reaction energy: -5.6 kcal/mol

reactant: CC(=O)[O-:2].C[C:1]#CCC(=O)F
product: CC(=O)[O:2]/[C:1](C)=[C-]\CC(=O)F
bonds: formed C1–O2
reaction energy: 23.6 kcal/mol

* * *

reactant: CC(=O)[O-:2].C[Si](C)(C)[CH2:1]C(=O)F
product: CC(=O)[OH:2].C[Si](C)(C)/[CH:1]=C(\[O-])F
bonds: broken C1–H3; formed H3–O2
reaction energy: 9.2 kcal/mol

* * *

reactant: CC(OCC(=O)F)=[O:1].C[C:2]#[O+]
product: C/C(OCC(=O)F)=[O+:1]\[C:2](C)=O
bonds: formed O1–C2
reaction energy: -0.8 kcal/mol

reactant: CC(OC[C:1](=O)[F:2])=[O:3].C[C:4]#[O+]
product: CC1=[O+:3][C:1](=O)CO1.C[C:4](=O)[F:2]
bonds: broken C1–F2; formed C1–O3, F2–C4
reaction energy: -9.4 kcal/mol

reactant: C[C:2](=O)[O:1]CC(=O)F.C[C:3]#[O+:4]
product: C[C:2](=O)/[O+:4]=[C:3](/C)[O:1]CC(=O)F
bonds: broken O1–C2; formed O1–C3, C2–O4
reaction energy: 2.6 kcal/mol

* * *

reactant: C=CC[C:1](=O)[F:2].C[C:3]#[O+]
product: C=CC[C:1]#[O+].C[C:3](=O)[F:2]
bonds: broken C1–F2; formed F2–C3
reaction energy: -2.7 kcal/mol

reactant: C[C:3]#[O+:4].O=C(F)[CH2:1]C=[CH2:2]
product: C[C:3]([CH2:2]/C=[CH:1]\C(=O)F)=[OH+:4]
bonds: broken C1–H5; formed C2–C3, H5–O4
reaction energy: -17.6 kcal/mol

reactant: C[C:5]#[O+:6].O=[C:1](C[CH:3]=[CH2:4])[F:2]
product: C[C:5]1=[O+:6][C:1](=O)C[CH:3]([F:2])[CH2:4]1
bonds: broken C1–F2; formed C1–O6, F2–C3, C4–C5
reaction energy: -14.0 kcal/mol

reactant: C([CH3:3])#[O+:4].O=C(F)C[CH:1]=[CH2:2]
product: O=C(F)C[CH:1]([CH3:2])[O+:4]=C=[CH2:3]
bonds: broken C3–H5; formed C1–O4, C2–H5
reaction energy: 20.9 kcal/mol

reactant: C[C:5]#[O+:6].O=[C:2](F)[CH2:1][CH:3]=[CH2:4]
product: C[C:5]1=[O+:6][CH2:1][CH:3]([C:2](=O)F)[CH2:4]1
bonds: broken C1–C2; formed C1–O6, C2–C3, C4–C5
reaction energy: -21.2 kcal/mol

reactant: C[C:3]#[O+:4].O=C(F)[CH2:1]C=[CH2:2]
product: C/[CH:3]=[O+:4]/[CH2:2]/C=[CH:1]/C(=O)F
bonds: broken C1–H5; formed C2–O4, H5–C3
reaction energy: 10.0 kcal/mol

* * *

reactant: C[C:3]#[O+].O=[C:1](CC1CC1)[F:2]
product: C[C:3](=O)[F:2].[O+]#[C:1]CC1CC1
bonds: broken C1–F2; formed F2–C3
reaction energy: -4.8 kcal/mol

reactant: C[C:3]#[O+:4].FC([CH2:1]C1CC1)=[O:2]
product: C[C:3]([O:2]/C(F)=[CH:1]/C1CC1)=[OH+:4]
bonds: broken C1–H5; formed O2–C3, H5–O4
reaction energy: 15.0 kcal/mol

* * *

reactant: C[C:3]#[O+].NC(=O)C[C:1](=O)[F:2]
product: C[C:3](=O)[F:2].NC(=O)C[C:1]#[O+]
bonds: broken C1–F2; formed F2–C3
reaction energy: 11.4 kcal/mol

reactant: C[C:4]#[O+].NC([CH2:1]C(F)=[O:2])=[O:3]
product: C[C:4](=O)[O:2]/C(F)=[CH:1]\C(=[NH2+])[OH:3]
bonds: broken C1–H5; formed O2–C4, O3–H5
reaction energy: -0.9 kcal/mol

* * *

reactant: C[C:3]#[O+].O=[C:1](Cc1ccco1)[F:2]
product: C[C:3](=O)[F:2].[O+]#[C:1]Cc1ccco1
bonds: broken C1–F2; formed F2–C3
reaction energy: -2.2 kcal/mol

* * *

reactant: CCC[C:1](=O)[F:2].C[C:3]#[O+]
product: CCC[C:1]#[O+].C[C:3](=O)[F:2]
bonds: broken C1–F2; formed F2–C3
reaction energy: -4.5 kcal/mol